Lowest calculated barriers found (electronic energies, gas phase; products apart; ±0.6 kcal/mol)

{"reactant": "CC(=S)NCNCO", "reactions_kcal_mol": [{"product": "C/C(S)=N\\CNCO", "reaction_energy": 11.5, "barrier": 40.9, "type": "[1,3] hydrogen shift"}, {"product": "C/C([S-])=N/C[NH2+]CO", "reaction_energy": 16.3, "barrier": 44.8, "type": "[1,3] hydrogen shift"}, {"product": "CC(=N)SCNCO", "reaction_energy": 6.1, "barrier": 48.8, "type": "[1,3] shift of a group"}, {"product": "C/C([S-])=N\\C[NH2+]CO", "reaction_energy": 40.8, "barrier": 53.0, "type": "[1,3] hydrogen shift"}, {"product": "C=C(S)NCNCO", "reaction_energy": 20.0, "barrier": 59.8, "type": "[1,3] hydrogen shift"}, {"product": "C=NCNC(C)=S.O", "reaction_energy": 14.7, "barrier": 60.9, "type": "loss of water"}, {"product": "C=NCO.CC(N)=S", "reaction_energy": 21.9, "barrier": 64.7}]}